Loss of ethane: 10 computed examples (electronic energies, gas phase; products apart; closed-shell steps only; machine-learned potential)

barrier, reaction energy in kcal/mol
CCC(C)(C)N(C)C(C)=O | C=C(C)N(C)C(C)=O.CC | 110.2 ± 0.7 | +17.9 ± 0.7
CCC/C(CC)=C(\C)F | C=C(F)C(=C)CC.CC | 80.6 ± 2.1 | +21.8 ± 0.6
CC[C@@](O)(C[SiH3])[Si@H](C)S | CC.C[SiH](S)C(=O)C[SiH3] | 85.8 ± 0.6 | +10.4 ± 0.6
CCCC(S)(CC)OC | CC.CCCC(=S)OC | 74.1 ± 0.6 | +5.4 ± 0.6
CCC(CO)NS | CC.OC/C=N/S | 88.8 ± 2.1 | +15.8 ± 0.5
CCC(N)(N)CC#CCl | CC.N=C(N)CC#CCl | 91.9 ± 0.6 | +10.1 ± 0.6
CCC1NCOC1=O | CC.O=C1C=NCO1 | 105.2 ± 0.6 | +16.1 ± 0.6
CC[C@@]1(O)CCO[C@@H]1C | CC.CC1OCCC1=O | 89.3 ± 0.4 | +11.8 ± 0.4
CCC/C(C)=C(/O)S | C=C(C)C(O)=S.CC | 59.8 ± 0.6 | +5.8 ± 0.6
CC[Si](C)(C)NC | CC.CN=[Si](C)C | 81.3 ± 0.5 | +48.0 ± 0.5